Loss of carbon dioxide: 6 computed examples (gas phase, electronic energies; closed-shell steps only)

barrier in kcal/mol
CCCOCC(=O)O | CCCOC.O=C=O | 79.4 ± 0.3
O=C(O)CCOCBr | CCOCBr.O=C=O | 78.0 ± 0.6
C=C([C@H](C)NO)[C@H](C)OC=O | C/C=C(\C)C(C)NO.O=C=O | 51.1 ± 0.8
CCC1=C(C(=O)O)C1 | CCC1=CC1.O=C=O | 63.8 ± 0.3
O=C(O)COCc1ccccc1 | COCc1ccccc1.O=C=O | 79.2 ± 0.5
NCOCCC(=O)O | CCOCN.O=C=O | 81.1 ± 0.6